Calculated reactions and barriers (gas phase, electronic energies; relative to separate molecules; ±4 kJ/mol)

reactant: Cl[C:4](C1=NOO1)=[O:3].NOCC(=[O:1])[OH:2]
product: NOCC([O:1][C:4](Cl)(C1=NOO1)[OH:3])=[O:2]
bonds: broken O2–H5; formed O1–C4, H5–O3
barrier: 65 kJ/mol
reaction energy: +5 kJ/mol

* * *

reactant: C(#C[NH2:3])N=[S:4].C1N=[C:1]2C1[SiH2:2]2
product: C(=C=[NH:3])=N[S:4][SiH2:2]C1CN=[CH:1]1
bonds: broken C1–Si2, N3–H5; formed C1–H5, Si2–S4
barrier: -26 kJ/mol
reaction energy: -388 kJ/mol

reactant: C1N=C2C1[SiH2:1]2.N[C:2]#CN=[S:3]
product: N[C:2](=C=N[SH:3])[Si@@H:1]1C2=NC[C@@H]21
bonds: broken Si1–H4; formed Si1–C2, H4–S3
barrier: 32 kJ/mol
reaction energy: -225 kJ/mol

* * *

reactant: C1C2N1S[CH:1]=[CH:2]2.C=N[C:3]#C[NH:4]N
product: C=N[C:3](=C=[N:4]N)[C@@H:1]1SN2C[C@H]2[CH2:2]1
bonds: broken N4–H5; formed C1–C3, C2–H5
barrier: 103 kJ/mol
reaction energy: -167 kJ/mol

reactant: C1C2N1S[CH:1]=[CH:2]2.C=N[C:3]#C[NH:4]N
product: C=N[C:3](=C=[N:4]N)[C@H:1]1SN2C[C@H]2[CH2:2]1
bonds: broken N4–H5; formed C1–C3, C2–H5
barrier: 106 kJ/mol
reaction energy: -166 kJ/mol

reactant: C1C2N1S[CH:1]=[CH:2]2.NN[C:4]#CN=[CH2:3]
product: NN[C:4]1=C=N[CH2:3][C@@H:1]2SN3C[C@@H]3[C@@H:2]21
bonds: formed C1–C3, C2–C4
barrier: 107 kJ/mol
reaction energy: -110 kJ/mol